Calculated reactions (gas phase, electronic energies; from a machine-learned potential)

reactant: Cc1ccc(C[O-:1])[cH:2]c1
product: Cc1ccc(C[OH:1])[c-:2]c1
bonds: broken C2–H3; formed O1–H3
barrier: 18 ± 1 kcal/mol
reaction energy: 15 ± 1 kcal/mol

reactant: Cc1ccc([CH2:1][O-:2])cc1
product: Cc1ccc([CH-:1][OH:2])cc1
bonds: broken C1–H3; formed O2–H3
barrier: 49 ± 1 kcal/mol
reaction energy: 14 ± 1 kcal/mol

reactant: Cc1ccc([CH2:1][O-:2])[cH:3]c1
product: CC1=C[CH:3]([O-:2])C(=[CH2:1])C=C1
bonds: broken C1–O2; formed O2–C3
barrier: 62 ± 1 kcal/mol
reaction energy: 28 ± 1 kcal/mol

reactant: Cc1cc[c:2](C[O-:1])[cH:3]c1
product: CC1=C/C=[C-:2]/C[O:1]/[CH:3]=C\1
bonds: broken C2–C3; formed O1–C3
barrier: 101 ± 1 kcal/mol
reaction energy: 90 ± 1 kcal/mol

reactant: C[c:3]1ccc([CH2:1][O-:2])cc1
product: C[C:3]1([O-:2])C=CC(=[CH2:1])C=C1
bonds: broken C1–O2; formed O2–C3
barrier: 106 ± 2 kcal/mol
reaction energy: 20 ± 1 kcal/mol